Calculated relative energies of isomers, kJ/mol (electronic energies, gas phase; best shapes found; machine-learned potential, ±2 kJ/mol)

isomer,energy
CC(=O)CC/C(O)=C(\O)C(C)=O,0
CC(=O)CCC(=O)C(O)C(C)=O,1
CC(=O)[C@@H](O)[C@]1(O)CC=C(C)O1,38
CC(=O)[C@@H](O)C1=CC[C@](C)(O)O1,43
C=C1CC[C@@](O)([C@H](O)C(C)=O)O1,45
CC(=O)C(O)C(=O)C/C=C(/C)O,62
CC(=O)C/C=C(/O)C(O)C(C)=O,69